Calculated reactions and barriers (gas phase, electronic energies; relative to the pair in contact; products in contact)

Br[c:1]1cc[cH:2]cc1.[CH2:3]=[OH+:4] → Br[C@:1]12C=C[C@H:2](C=C1)[OH+:4][CH2:3]2 ([4+2] cycloaddition): formed C1–C3, C2–O4; reaction energy 15.7 ± 0.7 kcal/mol, Ea = 16.3 ± 0.7 kcal/mol

[OH3+:2].c1cc[cH:1]cc1 → C1=C[CH2:1]C=C[CH+]1.[OH2:2] (hydrogen transfer between molecules): broken O2–H3; formed C1–H3; reaction energy 3.3 ± 0.3 kcal/mol, Ea = 6.0 ± 0.3 kcal/mol

O=[N+:4]=[O:3].OB(O)c1c[cH:2]cc[cH:1]1 → O=[N+:4]1[C@@H:1]2C=C[C@@H:2](C=C2B(O)O)[O:3]1 ([4+2] cycloaddition): formed C1–N4, C2–O3; reaction energy -0.9 ± 0.8 kcal/mol, Ea = 8.4 ± 0.8 kcal/mol

O=[N+]=[O:2].c1csc(-c2cc[cH:1]cc2)c1 → O=N[O:2][CH:1]1C=CC(=C2C=CC=[S+]2)C=C1 (addition): formed C1–O2; reaction energy -12.8 ± 2.2 kcal/mol, Ea = 18.6 ± 2.3 kcal/mol